Easiest computed reactions found for COC(=O)OCC(=O)O, by partner (electronic energies, gas phase; reactants and products apart; ±0.6 kcal/mol)

| partner | products | barrier (kcal/mol) | reaction energy (kcal/mol) |
|---|---|---|---|
| hydrogen peroxide | COC(=O)OCC(O)(O)OO | 35 | -4 |
| ammonia | COC(=O)OCC(N)(O)O | 37 | 1 |
| hydroxylamine | COC(=O)NO.O=C(O)CO | 37 | -1 |
| isoprene | C=CC(C)(C)O/C(O)=C/OC(=O)OC | 45 | 15 |